[4+2] cycloaddition, calculated reaction energy and barrier (gas phase, no zero-point energy; relative to separate molecules; machine-learned potential)

(reaction energy, barrier; kcal/mol)
C=CCOPO.SC1=CC=CC1 | OPOC[C@H]1C[C@@]2(S)C=C[C@@H]1C2 | -30.1 ± 0.8 | 17.1 ± 0.8
C=CCOPO.SC1=CC=CC1 | OPOC[C@H]1C[C@@H]2C=C[C@@]1(S)C2 | -29.8 ± 0.8 | 19.2 ± 0.8
C#CCNC(C)=O.C1=CCC=C1 | CC(=O)NCC1=C[C@H]2C=C[C@@H]1C2 | -35.2 ± 0.8 | 20.2 ± 0.8
N=C(F)CF.OC1=CN=C=C1 | OC1=CC2=N[C@H]1[C@](F)(CF)N2 | -2.3 ± 2.2 | 23.0 ± 2.2
C1=CCC=C1.NC(=O)Cc1ccco1 | NC(=O)C[C@]12C=C[C@H](O1)[C@@H]1C=CC[C@@H]12 | -12.9 ± 1.0 | 25.8 ± 1.0
C=CC(=C)OC.CC#CCC(N)=O | COC1=CCC(C)=C(CC(N)=O)C1 | -56.5 ± 0.9 | 30.1 ± 0.9
C=COC.NC(=O)Cc1ccncc1 | CO[C@H]1C[C@H]2C=C(CC(N)=O)[C@@H]1C=N2 | -5.3 ± 1.0 | 32.7 ± 1.0
CC(=O)Nc1cccs1.c1ccoc1 | CC(=O)NC1=C[C@H]2[C@@H](S1)[C@H]1C=C[C@@H]2O1 | 3.6 ± 1.0 | 33.1 ± 1.0
C1=CCC=C1.NC(=O)CC(=O)O | N[C@]1(CC(=O)O)O[C@H]2C=C[C@@H]1C2 | 7.1 ± 0.8 | 35.5 ± 0.8
N/C(F)=C/CO.O=C(O)c1conn1 | N[C@]1(F)[C@H]2ON=NC2=C(O)O[C@H]1CO | 1.8 ± 1.0 | 37.4 ± 1.0
C=CC=C.CC(N)=O | CC1(N)CC=CCO1 | -8.6 ± 0.6 | 41.1 ± 0.6
N#CCCC(N)=O.c1ccncc1 | NC(=O)CCC1=N[C@H]2C=C[C@@H]1C=N2 | 14.8 ± 0.9 | 42.6 ± 0.9
C1=CCC=C1.COC(=O)NC(C)=O | CO[C@]1(NC(C)=O)O[C@@H]2C=C[C@H]1C2 | 12.6 ± 0.9 | 43.6 ± 0.9
CC(N)=O.c1c[nH]cn1 | C[C@]1(N)O[C@H]2C=N[C@@H]1N2 | 28.6 ± 0.6 | 47.8 ± 0.6
C=CC(=C)C.CC(=O)NCN | CC1=CCC(C)(NCN)OC1 | -5.0 ± 0.8 | 47.9 ± 0.8